Calculated reaction energies (gas phase, electronic energies; reactants and products apart; closed-shell steps only; from a machine-learned potential, ±0.7 kcal/mol)

# Clc1ccc[nH]1.c1ccoc1
- Cl[C@@]12C=C[C@@H](N1)[C@H]1C=CO[C@H]12: energy change 7.0 kcal/mol  ([4+2] cycloaddition)
- Cl[C@@]12NC=C[C@@H]1[C@@H]1C=C[C@H]2O1: energy change 5.6 kcal/mol  ([4+2] cycloaddition)
- ClC1=NC=C[C@@H]1[C@H]1C=COC1: energy change 7.0 kcal/mol  (addition)
- ClC1=C[C@@H]([C@H]2CC=CO2)C=N1: energy change 6.9 kcal/mol  (addition)
- ClC1=NC=C[C@@H]1[C@@H]1CC=CO1: energy change 5.7 kcal/mol  (addition)
- Clc1ccc(C2C=CCO2)[nH]1: energy change -5.6 kcal/mol  (addition)
- Clc1cccn1C1C=CCO1: energy change -2.4 kcal/mol  (addition)
- Clc1[nH]ccc1C1C=CCO1: energy change -3.6 kcal/mol  (addition)

# CC(=O)O.Cc1ccc[nH]1
- CC(=O)OC1CC=C(C)N1: energy change 3.0 kcal/mol  (addition)
- CC1=CC(C(C)(O)O)C=N1: energy change 16.1 kcal/mol  (addition)
- C=C(O)OC1CC=C(C)N1: energy change 28.1 kcal/mol  (addition)
- Cc1cccn1C(C)(O)O: energy change 4.1 kcal/mol  (addition)

# CC(O)C(F)=C=NN
- C[C@@H]1O[C@]1(F)/C=N\N: energy change -11.7 kcal/mol
- C[C@@H](O)[C@](N)(F)C#N: energy change -58.0 kcal/mol  ([1,3] shift of a group)
- CC(O)/C(F)=C/N=N: energy change -13.3 kcal/mol  ([1,3] hydrogen shift)
- C=CC(F)=C=NN.O: energy change 11.6 kcal/mol  (loss of water)
- CC(O)=C=C=NN.F: energy change 9.4 kcal/mol  (loss of hydrogen fluoride)
- C[C@@H]1O/C(=N\N)[C@H]1F: energy change -17.8 kcal/mol